Calculated reactions, lowest barriers found (gas phase, electronic energies; products apart; from a machine-learned potential)

**O=N/C(=C\CCl)CBr**
* O/N=C(\C=C\Cl)CBr, Ea = 99 ± 2 kJ/mol, energy change -71 ± 2 kJ/mol
* ClC1CON=C1CBr, Ea = 179 ± 2 kJ/mol, energy change -107 ± 2 kJ/mol
* C=C(N=O)C(Br)CCl, Ea = 206 ± 3 kJ/mol, energy change 2 ± 2 kJ/mol
* ClCC(Br)C1=NOC1, Ea = 221 ± 2 kJ/mol, energy change -7 ± 2 kJ/mol
* C=CC(Cl)(CBr)N=O, Ea = 230 ± 9 kJ/mol, energy change 26 ± 2 kJ/mol
* Br.C=C(/C=C/Cl)N=O, Ea = 236 ± 2 kJ/mol, energy change 78 ± 2 kJ/mol

---

**N[C@@H]1CO[C@@H]1ONCS**
* N[C@@H]1CO[C@@H]1O[NH2+]C[S-], Ea = 145 ± 3 kJ/mol, energy change 110 ± 3 kJ/mol
* C=NO[C@H]1OC[C@H]1N.S, Ea = 219 ± 3 kJ/mol, energy change 50 ± 3 kJ/mol
* C=O.N/C=C\ONCS, Ea = 224 ± 3 kJ/mol, energy change 66 ± 3 kJ/mol